Computed reactions and their energies (electronic energies, gas phase; products apart; closed-shell steps only; ±0.5 kcal/mol)

{"reactant": "NO[C@H]1C[C@@H]1Br", "reactions_kcal_mol": [{"product": "C=CC(Br)ON", "reaction_energy": -12}]}

{"reactant": "N#CC1=C(Cl)C(CF)=CCO1", "reactions_kcal_mol": [{"product": "C=C/C(CF)=C(/Cl)C(=O)C#N", "reaction_energy": 8, "type": "ring opening"}, {"product": "N#CC1OC=CC(CF)=C1Cl", "reaction_energy": -1, "type": "[1,5] hydrogen shift"}, {"product": "N#C[C@]12OC=C[C@@]1(CF)[C@@H]2Cl", "reaction_energy": 13}, {"product": "N#C[C@]12O[C@H]1CC(CF)=C2Cl", "reaction_energy": 8}, {"product": "C=C1C=COC(C#N)=C1Cl.F", "reaction_energy": -1, "type": "loss of hydrogen fluoride"}]}

{"reactant": "C=C=C1CC(C)(F)O1", "reactions_kcal_mol": [{"product": "C=C(C)F.C=C=C=O", "reaction_energy": 18, "type": "retro-[2+2] cycloaddition"}, {"product": "C=C=C1C=C(C)O1.F", "reaction_energy": 27, "type": "loss of hydrogen fluoride"}, {"product": "C=C=C=C.CC(=O)F", "reaction_energy": 5, "type": "retro-[2+2] cycloaddition"}]}

{"reactant": "CC(=O)OC/C(O)=C/C1CCC1", "reactions_kcal_mol": [{"product": "CCC/C=C/C(=O)COC(C)=O", "reaction_energy": -15}, {"product": "CCC/C=C\\C(=O)COC(C)=O", "reaction_energy": -14}, {"product": "CC(=O)O/C(=C\\C1CCC1)CO", "reaction_energy": 7}, {"product": "COC(C)=O.O=C=CC1CCC1", "reaction_energy": 20}, {"product": "C=C(/C=C(\\O)COC(C)=O)CC", "reaction_energy": -9}, {"product": "C[C]O.O=C/C(O)=C/C1CCC1", "reaction_energy": 83}]}

{"reactant": "C=C(O)CCC", "reactions_kcal_mol": [{"product": "CCCC(C)=O", "reaction_energy": -11, "type": "[1,3] hydrogen shift"}, {"product": "C=C.C=C(C)O", "reaction_energy": 25, "type": "loss of ethylene"}, {"product": "CC[C@H]1C[C@H]1O", "reaction_energy": 14}, {"product": "C#CCCC.O", "reaction_energy": 30, "type": "loss of water"}, {"product": "C=C=CCC.O", "reaction_energy": 29, "type": "loss of water"}, {"product": "C=C=O.CCC", "reaction_energy": 17, "type": "loss of ketene"}]}

{"reactant": "N#CCCNCN", "reactions_kcal_mol": [{"product": "C=NCCC#N.N", "reaction_energy": 13, "type": "loss of ammonia"}, {"product": "C=C=N.C=NCN", "reaction_energy": 46}, {"product": "C=N.N#CCCN", "reaction_energy": 19}, {"product": "N=C1CCN1CN", "reaction_energy": 11}, {"product": "N=C1CCNC1N", "reaction_energy": -1}, {"product": "C=NCN.CC#N", "reaction_energy": 19}]}

{"reactant": "CC(=S)OC1=C(N)CC1", "reactions_kcal_mol": [{"product": "C=C(N)C(=C)OC(C)=S", "reaction_energy": -9, "type": "ring opening"}, {"product": "C=C=S.NC1CCC1=O", "reaction_energy": 19}, {"product": "CC(=S)CCC(N)=C=O", "reaction_energy": -4}, {"product": "CCC(=C=N)OC(C)=S", "reaction_energy": 5}]}

{"reactant": "C=C(S)[C@H](C)[C@@H](C)Cl", "reactions_kcal_mol": [{"product": "CC(=S)[C@H](C)[C@@H](C)Cl", "reaction_energy": -5, "type": "[1,3] hydrogen shift"}, {"product": "C=C=S.CCC(C)Cl", "reaction_energy": 23}]}

{"reactant": "O/C(=C\\c1ccc(Cl)cc1)CC1CC1", "reactions_kcal_mol": [{"product": "O=C(/C=C1/C=CC(Cl)=CC1)CC1CC1", "reaction_energy": 20, "type": "[1,5] hydrogen shift"}]}

{"reactant": "N#CC(=O)CC1=NNN1", "reactions_kcal_mol": [{"product": "N#CCC(=O)C#N.N=N", "reaction_energy": -9, "type": "retro-[2+2] cycloaddition"}, {"product": "N#CC(=O)CC1=[NH+][N-]N1", "reaction_energy": 17, "type": "[1,2] hydrogen shift"}]}

{"reactant": "C/C(O)=C/CO", "reactions_kcal_mol": [{"product": "C=CC(C)=O.O", "reaction_energy": 4, "type": "loss of water"}, {"product": "CC(=O)CCO", "reaction_energy": -10}, {"product": "CC(=O)/C=C/O.[H][H]", "reaction_energy": 21, "type": "loss of hydrogen"}, {"product": "C/C(O)=C/C=O.[H][H]", "reaction_energy": 13, "type": "loss of hydrogen"}, {"product": "C=C=C(C)O.O", "reaction_energy": 29, "type": "loss of water"}]}

{"reactant": "COC/C=C(\\O)CC(F)(F)F", "reactions_kcal_mol": [{"product": "C=CC(=O)CC(F)(F)F.CO", "reaction_energy": 11, "type": "loss of methanol"}, {"product": "CC(CO)C(=O)CC(F)(F)F", "reaction_energy": -18}, {"product": "COCC=C=CC(F)(F)F.O", "reaction_energy": 34, "type": "loss of water"}, {"product": "CC(F)(F)F.COCC=C=O", "reaction_energy": 17}]}